Calculated reactions, lowest barriers found (electronic energies, gas phase; closed-shell steps only; ±0.04 eV)

From COC[S+]1CC1c1ccc(Cl)cc1
→ ClC1=CC2COC[S+]3CC3C2=CC1: Ea = 3.76 eV   ΔE 0.56 eV